Calculated relative energies of isomers, kJ/mol (gas phase, no zero-point energy; best shapes found)

NC[C@@H]1CC(=S)C[C@H]1Br  0
C=C1C[C@@H](Br)[C@H](CN)S1  3 ± 3
CC(=S)CC(Br)/C=C/N  48 ± 3
C=C(S)CC(Br)/C=C/N  65 ± 3
C=C(S)CC(Br)CC=N  71 ± 3
C=C(S)CC(N)/C=C/Br  102 ± 3

---

N#CCCC(F)NO  0
C[C@@H](C#N)[C@@H](F)NO  2 ± 2
N=C1C[C@@H]1[C@@H](F)NO  162 ± 2

---

CC1=COC(C)C1(C)C  0
CC1=COCCC1(C)C  1 ± 2
C=CC(C)(C)C(C)C=O  38 ± 2
C=CC(C)(C)/C(C)=C\O  68 ± 2
C/C=C\OCC=C(C)C  98 ± 2

---

F[C@]12CCS[C@H]1C2  0
C/C=C(\F)CC=S  19 ± 2
C[C@@H]1S[C@H]2C[C@@]12F  65 ± 2
C[C@@H]1S[C@@]12C[C@H]2F  82 ± 2

---

C[C@@H]1CP[C@](C)(CF)O1  0
C/C(=C\F)PCC(C)O  51 ± 3
C/C(CF)=P\CC(C)O  55 ± 3
C/C(CF)=P/CC(C)O  56 ± 3
C=CCPC(C)(O)CF  61 ± 3
C=C(CF)PCC(C)O  68 ± 3

---

C=C(C)C1C=NN=C1OC  0
C=C(C)C1=C(OC)N=NC1  25 ± 3
C=C(C)C1C=C(OC)N=N1  42 ± 3
C=C(C)C1=CN=NC1OC  51 ± 3
CO[C@@H]1N=N[C@H]2C=C(C)[C@H]21  91 ± 3
CO[C@]12C[C@]3(C)[C@H](N=N1)[C@@H]32  103 ± 3
CO[C@@]12N=N[C@H]3C[C@]1(C)[C@H]32  118 ± 3

---

CC/C=C(/C)Br  0
C=C(Br)CCC  9 ± 2
CC1(Br)CCC1  13 ± 2
C[C@@H]1C[C@@]1(C)Br  34 ± 2

---

CC1=CC[NH+]([B-](F)(F)F)C(=O)O1  0
CC1CC=[N+]([B-](F)(F)F)C(=O)O1  2 ± 4
CC(=O)CCN(C#[O+])[B-](F)(F)F  20 ± 4
CC(=O)CCN(B(F)F)C(=O)F  38 ± 4
C=C(O)CCN(C#[O+])[B-](F)(F)F  67 ± 4
C=C(C)OC(=O)[N+](=C)[B-](F)(F)F  82 ± 4

---

CCC(=N)CC#N  0
C=CC(N)CC#N  32 ± 2
N#CCC1(N)CC1  50 ± 2
[C-]#[N+]CCC(=C)N  102 ± 2
N=C1CC2(CC2)N1  133 ± 2
N=C1C[C@@]2(N)C[C@@H]12  144 ± 2

---

CCC1(O)OOCC1=N  0
CCC(=O)C(=N)COO  19 ± 3
CCC(=O)/C(N)=C\OO  23 ± 3